Loss of formaldehyde: 10 computed examples (gas phase, electronic energies; products apart; closed-shell steps only)

(reaction energy, barrier; kcal/mol)
COC1(CO)COC1=O → C=O.COC1COC1=O: 22 ± 1, 100 ± 1
C#CCCO → C#CC.C=O: 19 ± 1, 94 ± 1
OC#C/C(=C\O)CO → C=O.OC=C=C=CO: 26 ± 1, 58 ± 1
C[C@H](NO)[C@@](C)(O)CO → C=O.C[C@@H](O)[C@H](C)NO: 22 ± 1, 105 ± 1
COC1(C)C=C(C)CC1 → C=O.CC1=CC(C)CC1: 13 ± 1, 47 ± 1
CON[C@H](BO)C[C@@H](C)SC → C=O.CSC(C)CCNBO: -50 ± 1, 31 ± 1
CCN1OCC(C)(OC)S1 → C=O.CC[N-]OCC(C)=[SH+]: 63 ± 2, 71 ± 1
CC1=CC1(O)CO → C=O.CC1=C(O)C1: 26 ± 1, 48 ± 1
O=CC([SiH3])/C=C/CCO → C/C=C/C([SiH3])C=O.C=O: 19 ± 1, 96 ± 1
CNOCCC=O → C=CONC.C=O: 29 ± 1, 70 ± 1